Partners for FC1=CCC1: lowest computed barriers found (electronic energies, gas phase; relative to separate molecules; ±0.7 kcal/mol)

| partner | products | barrier (kcal/mol) | reaction energy (kcal/mol) |
|---|---|---|---|
| 1,3-butadiene | F[C@]12CC=CC[C@H]1CC2 | 22.5 | -49.8 |
| methyl vinyl ether | COCCC1(F)C=CC1 | 37.7 | -21.6 |
| methylamine | CNC1(F)CCC1 | 44.5 | -32.8 |
| pyrrole | F[C@]1([C@@H]2CC=CN2)C=CC1 | 44.8 | -1.5 |